Calculated reactions (electronic energies, gas phase; relative to separate molecules; ±0.5 kcal/mol)

C=C(C)N(C)C.[SiH4]

| product | barrier (kcal/mol) | kind |
|---|---|---|
| CC(C[SiH3])N(C)C | 41.0 | addition |
| C=CC.CN(C)[SiH3] | 51.6 |  |
| C.C=C(C)N(C)[SiH3] | 81.9 |  |

---

C/C=C\C1CC1.[SiH4]

| product | barrier (kcal/mol) | kind |
|---|---|---|
| CC([SiH3])CC1CC1 | 52.8 | addition |
| C/C([SiH3])=C\C1CC1.[H][H] | 75.3 |  |
| C/C=C\[C@@H]1C[C@@H]1[SiH3].[H][H] | 77.3 |  |